Calculated reactions, lowest barriers found (electronic energies, gas phase; products apart; closed-shell steps only; machine-learned potential)

reaction, reaction energy, barrier (kcal/mol)
C#CC(=O)CCC(C)=O >> C#CC1=CCC(C)(O)O1  5.1 ± 0.4  43.0 ± 0.4
C#CC(=O)CCC(C)=O >> C#CC1(O)CC=C(C)O1  8.5 ± 0.4  47.4 ± 0.4
C#CC(=O)CCC(C)=O >> C#CC1(O)CCC(=C)O1  9.8 ± 0.4  51.3 ± 0.4
C#CC(=O)CCC(C)=O >> C#CC(=O)C/C=C(/C)O  10.7 ± 0.4  71.6 ± 0.4
C#CC(=O)CCC(C)=O >> C#C/C(O)=C/CC(C)=O  6.9 ± 0.4  73.5 ± 0.4
C#CC(=O)CCC(C)=O >> C=C1C(=O)C1CC(C)=O  18.5 ± 0.4  79.4 ± 2.0
NCC(=O)CF >> NC/C(O)=C/F  9.2 ± 0.4  54.6 ± 0.4
NCC(=O)CF >> OC1(CF)CN1  18.8 ± 0.4  60.1 ± 0.4
NCC(=O)CF >> N/C=C(/O)CF  10.7 ± 0.4  69.4 ± 0.4
NCC(=O)CF >> NC/C(O)=C\F  10.3 ± 0.4  71.1 ± 0.4
NCC(=O)CF >> C=C([O-])C=[NH2+].F  27.9 ± 0.4  78.2 ± 0.4
NCC(=O)CF >> NC1(CF)CO1  17.9 ± 0.4  78.2 ± 0.4
NCC(=O)CF >> NCC(F)C=O  3.4 ± 0.4  78.5 ± 0.4
NCC(=O)CF >> C=N.CF.[C-]#[O+]  27.5 ± 0.4  86.9 ± 0.5
NCC(=O)CF >> C=N.O=CCF  29.2 ± 0.4  93.8 ± 2.0
NCC(=O)CCCO >> NCC1(O)CCCO1  -6.8 ± 0.6  36.1 ± 0.6
NCC(=O)CCCO >> N/C=C(/O)CCCO  13.1 ± 0.6  70.1 ± 0.6
NCC(=O)CCCO >> CN.O=C1CCCO1  -0.3 ± 0.6  71.8 ± 0.6
NCC(=O)CCCO >> NC/C(O)=C/CCO  9.0 ± 0.6  72.6 ± 0.6
NCC(=O)CCCO >> C=CCC(=O)CN.O  14.1 ± 0.6  74.1 ± 0.6
NCC(=O)CCCO >> CCCOC(=O)CN  -11.2 ± 0.6  80.0 ± 0.6
NCC(=O)CCCO >> C=O.CCC(=O)CN  19.8 ± 0.6  95.3 ± 0.6
NCC(=O)Cc1ccc(Cl)cc1 >> O=C1CN[C@H]2C=C(Cl)C=C[C@@H]2C1  21.6 ± 0.8  78.9 ± 0.8
NCC(=O)Cc1ccc(Cl)cc1 >> C=N.O=CCc1ccc(Cl)cc1  28.3 ± 0.9  92.9 ± 2.2
CP(C)C(=O)Cc1ccccc1 >> CP(C)/C(O)=C\c1ccccc1  10.3 ± 0.8  64.0 ± 0.8
CP(C)C(=O)Cc1ccccc1 >> CP1CC2C=CCC(=C2)CC1=O  35.9 ± 0.8  88.7 ± 0.8
C=C(C)C(=O)CC(F)F >> CC1=C(CC(F)F)OC1  26.6 ± 0.6  56.0 ± 0.6
C=C(C)C(=O)CC(F)F >> C=C(C)C(=O)/C=C/F.F  20.2 ± 0.6  64.0 ± 0.6
C=C(C)C(=O)CC(F)F >> C=C(C)/C(O)=C\C(F)F  11.8 ± 0.6  68.0 ± 0.6
C=C(C)C(=O)CC(F)F >> C=C(F)F.CC(C)=C=O  36.4 ± 0.6  77.5 ± 0.6
C=C(C)C(=O)CC(F)F >> O=C(CC(F)F)C1CC1  6.7 ± 0.6  82.5 ± 2.1
C=C(C)C(=O)CC(F)F >> C[C@H]1C[C@@H](C(F)F)C1=O  4.6 ± 0.6  83.2 ± 0.6